[1,4] hydrogen shift, calculated (gas phase, no zero-point energy; closed-shell steps only)

barrier, reaction energy in kcal/mol
CC(=C=N)N(C)C → C=[N+](C)[C-](C)C=N: 34.8 ± 0.5, 6.8 ± 0.5
C/C(C#C/C=N\O)=C/N → CC(=C=C/C=N\[O-])C=[NH2+]: 38.3 ± 0.8, 36.1 ± 2.1
COC(=O)C(=O)N(O)C=C=S → COC(=O)C(=O)[N+](=O)/C=C/[S-]: 39.7 ± 2.2, 0.2 ± 0.8
NSC1=C(Br)C1 → N=[S+][C-]1CC1Br: 52.9 ± 0.4, 6.0 ± 0.4
C/C=C/NC(C)Br → CC/C=[NH+]\[C-](C)Br: 57.1 ± 0.5, 39.6 ± 0.5
COC1=C(CO)NCC=C1 → C=[O+][C-]1C=CCNC1CO: 80.4 ± 2.1, 44.8 ± 2.1